Loss of nitrogen: 6 computed examples (gas phase, electronic energies; reactants and products apart; closed-shell steps only; ±0.7 kcal/mol)

barrier, reaction energy in kcal/mol
C[C@]1(N=N)NC(=O)[C@H]1Cl → CC(=N)C(Cl)C=O.N#N: 40.1, -42.0
N=NC1(CC=O)CC1=S → N#N.O=CCC1=C(S)C1: 13.6, -39.7
C[C@]1(N=N)NC(=O)[C@H]1Cl → C/C(N)=C/C(=O)Cl.N#N: 32.8, -66.5
N=NC1(CC=O)CC1=S → CC(=C=S)CC=O.N#N: 36.3, -68.5
C[C@]1(N=N)NC(=O)[C@H]1Cl → C[C-]1[NH+]=C(O)C1Cl.N#N: 68.0, 12.8
CC(C)CN=[N+]=[N-].[CH2-][S+](C)C → C=NCC(C)C.CSC.N#N: 34.8, -96.6